Calculated reactions, lowest barriers found (gas phase, electronic energies; reactants and products apart; closed-shell steps only)

CC(C)/C=C(/F)NCl
1. CC(C)=CC(=N)F.Cl; ΔE -107 ± 2 kJ/mol, barrier 130 ± 9 kJ/mol  (loss of hydrogen chloride)
2. CC(C)C(Cl)C(=N)F; ΔE -156 ± 2 kJ/mol, barrier 137 ± 9 kJ/mol  ([1,3] shift of a group)
3. CC(C)C/C(F)=N/Cl; ΔE -63 ± 2 kJ/mol, barrier 227 ± 2 kJ/mol  ([1,3] hydrogen shift)
4. C.C/C=C/C(F)=N/Cl; ΔE 15 ± 2 kJ/mol, barrier 269 ± 2 kJ/mol  (loss of methane)
5. CC(C)C#CNCl.F; ΔE 134 ± 2 kJ/mol, barrier 289 ± 2 kJ/mol  (loss of hydrogen fluoride)

C=C(CCN=S)ON(C)C
1. C=NSCC(=C)ON(C)C; ΔE -48 ± 9 kJ/mol, barrier 43 ± 9 kJ/mol  ([3,3] sigmatropic shift)
2. C=NC.CC(=O)CCN=S; ΔE -110 ± 9 kJ/mol, barrier 145 ± 9 kJ/mol
3. C=C(C/C=N/S)ON(C)C; ΔE -66 ± 9 kJ/mol, barrier 225 ± 9 kJ/mol  ([1,3] hydrogen shift)

CC[C@H]1NOC[C@@H]1F
1. CCC1=CCON1.F; ΔE 50 ± 2 kJ/mol, barrier 273 ± 2 kJ/mol  (loss of hydrogen fluoride)
2. CCC1C=CON1.F; ΔE 43 ± 2 kJ/mol, barrier 289 ± 2 kJ/mol  (loss of hydrogen fluoride)
3. C/C=C/C(F)CON; ΔE 60 ± 2 kJ/mol, barrier 309 ± 2 kJ/mol

C/C=C(\N)C(C)(C)CF
1. CCC(=N)C(C)(C)CF; ΔE -14 ± 3 kJ/mol, barrier 321 ± 3 kJ/mol

C=C([C@](C)(F)Cl)[C@](C)(N)SC
1. C=C(C(C)=N)C(C)(F)Cl.CS; ΔE 58 ± 3 kJ/mol, barrier 200 ± 9 kJ/mol  (loss of methanethiol)
2. C/C(N)=C(/CCS)C(C)(F)Cl; ΔE -33 ± 3 kJ/mol, barrier 258 ± 3 kJ/mol
3. C[C@@](F)(Cl)[C@H]1CCS[C@@]1(C)N; ΔE -100 ± 3 kJ/mol, barrier 366 ± 3 kJ/mol

CC#CCC(S)C(C)C
1. C=C=CC.CC(C)C=S; ΔE 105 ± 3 kJ/mol, barrier 187 ± 3 kJ/mol
2. CC#CCC=S.CCC; ΔE 102 ± 3 kJ/mol, barrier 329 ± 3 kJ/mol
3. CC#CC.CC(C)C=S; ΔE 88 ± 3 kJ/mol, barrier 332 ± 3 kJ/mol

O=C(Cl)C1(F)CC1
1. FC1=C(Cl)OCC1; ΔE 39 ± 2 kJ/mol, barrier 246 ± 9 kJ/mol  ([1,3] shift of a group)
2. F[C@]12CC[C@@]1(Cl)O2; ΔE 118 ± 2 kJ/mol, barrier 268 ± 2 kJ/mol
3. Cl.O=C1[C@H]2C[C@@]12F; ΔE 197 ± 2 kJ/mol, barrier 318 ± 2 kJ/mol  (loss of hydrogen chloride)
4. O=C=C(F)CCCl; ΔE 65 ± 2 kJ/mol, barrier 348 ± 2 kJ/mol
5. F.O=C(Cl)C1=CC1; ΔE 156 ± 2 kJ/mol, barrier 355 ± 2 kJ/mol  (loss of hydrogen fluoride)
6. FC1(Cl)CC1.[C-]#[O+]; ΔE 51 ± 2 kJ/mol, barrier 379 ± 2 kJ/mol  (loss of carbon monoxide)

CO/C(Cl)=C\O.COOC(=S)S
1. COOC(=S)SC(Cl)(CO)OC; ΔE -81 ± 4 kJ/mol, barrier 85 ± 4 kJ/mol  (addition)
2. COOC(S)(S)O/C=C(/Cl)OC; ΔE 6 ± 4 kJ/mol, barrier 169 ± 4 kJ/mol  (addition)